Calculated barriers (electronic energies, gas phase; relative to separate molecules; ±0.03 eV)

CS(=O)[CH2:2]N=[CH2:1].c1n[cH:4][cH:3][nH]1 → CS(=O)/[CH:2]=N/[CH2:1][CH:3]1NC=N[CH2:4]1 (addition): broken C2-H5; formed C1-C3, H5-C4; barrier 1.75 eV

---

CC(C)[CH2:2]N=[CH2:1].c1n[cH:4][cH:3][nH]1 → CC(C)/[CH:2]=N/[CH2:1][CH:3]1NC=N[CH2:4]1 (addition): broken C2-H5; formed C1-C3, H5-C4; barrier 1.71 eV

CC(C)[CH2:2]N=[CH2:1].c1n[cH:4][cH:3][nH]1 → CC(C)/[CH:2]=N/[CH2:1][CH:4]1N=CN[CH2:3]1 (addition): broken C2-H5; formed C1-C4, H5-C3; barrier 1.82 eV

C=NCC(C)[CH3:1].c1n[cH:3][nH][cH:2]1 → C=NC[C@@H](C)[CH2:1][C@H:3]1N=C[CH2:2]N1 (addition): broken C1-H4; formed C1-C3, H4-C2; barrier 3.29 eV

CC(C)C[N:2]=[CH2:1].c1[nH][cH:4]n[cH:3]1 → CC(C)C[NH:2][CH2:1][CH:4]1N=[C:3]=CN1 (addition): broken C3-H5; formed C1-C4, N2-H5; barrier 3.30 eV